Computed reactions, easiest found (electronic energies, gas phase; products apart, ions in contact)

Reactions of S=NC1=C(Cl)CCC(=S)C1
  S=C1CCC2(Cl)C(=[N+]2[S-])C1   barrier 1.60 ± 0.09 eV, reaction energy +1.25 ± 0.09 eV  (ring closure (ring of 3))
  C=C([S-])CC(=[N+]=S)C(=C)Cl   barrier 2.31 ± 0.09 eV, reaction energy +1.41 ± 0.09 eV  (ring opening)
  S=C1CC=C(Cl)/C(=N/S)C1   barrier 2.55 ± 0.09 eV, reaction energy -0.65 ± 0.09 eV  ([1,5] hydrogen shift)
  ClC1=C2CC(=CC1)S[SH+][N-]2   barrier 2.71 ± 0.09 eV, reaction energy +1.66 ± 0.09 eV

Reactions of O=C1CCC1(OSBr)SBr
  O=C(CCC#[O+])SBr.[S-]Br   barrier 1.85 ± 0.09 eV, reaction energy +1.71 ± 0.10 eV
  C=C.O=C=C(OSBr)SBr   barrier 2.16 ± 0.03 eV, reaction energy +1.44 ± 0.03 eV  (retro-[2+2] cycloaddition)
  C=C(OSBr)SBr.C=C=O   barrier 2.35 ± 0.03 eV, reaction energy +1.06 ± 0.03 eV  (retro-[2+2] cycloaddition)
  OC1=CCC1(OSBr)SBr   barrier 3.57 ± 0.03 eV, reaction energy +0.59 ± 0.03 eV